Computed reactant, transition state and product (electronic energies, gas phase; ±0.6 kcal/mol)

NCCC(Br)C(F)F → Br.NC/C=C/C(F)F (loss of hydrogen bromide)

16
reactant, positions in Å
C 0.048 0.044 0.404
C 0.434 0.526 -0.980
Br 1.349 -0.861 -2.000
C -1.057 -0.998 0.382
N -1.378 -1.389 1.752
C 1.343 1.737 -0.956
F 2.401 1.533 -0.140
F 0.643 2.787 -0.448
H -0.294 0.907 0.979
H 0.932 -0.351 0.905
H -0.440 0.783 -1.574
H -1.953 -0.557 -0.059
H -0.757 -1.835 -0.256
H -2.171 -2.014 1.761
H -0.604 -1.902 2.155
H 1.714 2.014 -1.941

16
transition state, 59.2 kcal/mol above the reactant
C -0.164 0.257 0.449
C 0.267 0.651 -0.814
Br 2.077 -1.318 -1.183
C -1.343 -0.666 0.620
N -1.008 -1.693 1.595
C 1.238 1.783 -1.032
F 1.843 2.123 0.117
F 0.456 2.831 -1.417
H 0.181 0.824 1.304
H 0.803 -0.468 0.175
H -0.166 0.230 -1.711
H -2.183 -0.088 1.005
H -1.635 -1.054 -0.363
H -1.822 -2.246 1.825
H -0.315 -2.324 1.210
H 1.981 1.580 -1.794

16
product, 17.8 kcal/mol relative to the reactant
C -0.325 0.403 0.449
C 0.005 0.905 -0.741
Br 2.332 -2.118 -0.786
C -1.360 -0.660 0.642
N -0.822 -1.734 1.471
C 1.012 1.989 -0.936
F 1.472 2.457 0.249
F 0.431 3.034 -1.590
H 0.167 0.765 1.343
H 1.513 -0.994 -0.487
H -0.461 0.547 -1.652
H -2.199 -0.219 1.184
H -1.737 -0.983 -0.334
H -1.557 -2.372 1.743
H -0.136 -2.275 0.960
H 1.875 1.679 -1.528

Bond lengths, start to saddle to product (Å; atoms in order): C1–H10 1.09, 1.24, 2.49; C2–Br3 1.95, 2.70, 3.82; Br3–H10 2.98, 2.05, 1.42